Computed reactions, easiest found (gas phase, electronic energies; reactants and products apart; closed-shell steps only; machine-learned potential)

reaction, barrier, reaction energy (kJ/mol)
CO.CS(=O)(=O)C=O>>C[SH](=O)=O.O=CCO  267 ± 2  -13 ± 2
CO.CS(=O)(=O)C=O>>CS(=O)(=CO)OCO  346 ± 9  +135 ± 2
CC(C)(C)C=O.CO>>COC(O)C(C)(C)C  127 ± 1  -59 ± 1
CC(C)(C)C=O.CO>>CC(C)C.COC=O  285 ± 1  -50 ± 1
CC(C)(C)C=O.CO>>CC(C)(C)C(O)CO  330 ± 1  -68 ± 1
CO.O.O=CC(F)F>>COC(O)C(F)F.O  259 ± 2  -83 ± 2
C#CCC=O.CO>>C#CCC(O)OC  129 ± 1  -70 ± 1
C#CCC=O.CO>>CO/C=C/CC=O  197 ± 1  -138 ± 1
C#CCC=O.CO>>CO/C=C1/CC1O  212 ± 1  -7 ± 1